Computed reactions and their energies (electronic energies, gas phase; products apart; closed-shell steps only; machine-learned potential)

reaction, reaction energy (kcal/mol)
CCOP(OC)OC >> C=C.COP(O)OC  16.2 ± 0.6
CCOP(OC)OC >> CCOC.COP=O  19.1 ± 0.6
CCOP(OC)OC >> C=O.CCOPOC  42.2 ± 0.6
CCOP(OC)OC >> CC=O.COPOC  37.2 ± 0.6
CCOP(OC)OC >> CO.COP1OC1C  45.1 ± 0.6
COP(OC)OCc1ccc(C(F)(F)F)cc1 >> C=O.COPOCc1ccc(C(F)(F)F)cc1  42.9 ± 1.2
COP(OC)OCS(C)=O >> C=O.COP(OC)OSC  14.3 ± 0.7
COP(OC)OCS(C)=O >> COP(OC)O[CH-][S+](C)O  31.1 ± 0.7
COP(OC)OCS(C)=O >> [CH2-][S+](O)COP(OC)OC  30.8 ± 0.7
COP(OC)OCS(C)=O >> CCS(=O)OP(OC)OC  -9.1 ± 0.7
COP(OC)OCS(C)=O >> C=O.COPOCS(C)=O  44.2 ± 0.7
COP(OC)OC[Si](C)(C)C >> CC[Si](C)(C)OP(OC)OC  -40.0 ± 0.8
COP(OC)OC[Si](C)(C)C >> COPOC.C[Si](C)(C)C=O  43.5 ± 0.8
COP(OC)OC[Si](C)(C)C >> COP(C)OC[Si](C)(C)OC  -5.4 ± 0.8
COP(OC)OCOC(F)(F)F >> COP(OC)OCF.O=C(F)F  10.1 ± 0.8
COP(OC)OCOC(F)(F)F >> COPOC.O=COC(F)(F)F  30.1 ± 0.8
COP(OC)OCOC(F)(F)F >> C=O.COC(F)(F)F.COP=O  31.8 ± 0.9
COP(OC)OCOC(F)(F)F >> C=O.COP(OC)OC(F)(F)F  16.6 ± 0.8
C#CCCOP(OC)OC >> C#CC=C.COP(O)OC  12.6 ± 0.7
C#CCCOP(OC)OC >> C=C=CCOP(OC)OC  0.5 ± 0.7
C#CCCOP(OC)OC >> C#CCC=O.COPOC  39.2 ± 0.7
C#CCCOP(OC)OC >> C#CCCOPOC.C=O  42.6 ± 0.7